Loss of isocyanic acid, calculated reaction energy and barrier (electronic energies, gas phase; products apart; closed-shell steps only; from a machine-learned potential)

(reaction energy, barrier; kcal/mol)
CS/C=C/C(N)=O | C=CSC.N=C=O | 18.1 ± 0.5 | 73.6 ± 0.5
NCC(CC(N)=O)C(=O)O | CC(CN)C(=O)O.N=C=O | 16.5 ± 0.7 | 87.9 ± 0.7
C=C1CC12NO2 | C=C=C.N=C=O | -70.2 ± 0.4 | 25.4 ± 2.1
NCC(CB(O)O)C(N)=O | N=C=O.NCCCB(O)O | 19.1 ± 0.7 | 89.0 ± 0.7
C=CC(CN)CC(N)=O | C=CC(C)CN.N=C=O | 15.9 ± 0.6 | 87.3 ± 0.6
Cc1ccc(/C=C/C(N)=O)cc1 | C=Cc1ccc(C)cc1.N=C=O | 19.3 ± 0.8 | 75.3 ± 0.8
O=C=NC(F)(Cl)NC1CC1 | F/C(Cl)=N\C1CC1.N=C=O | 14.2 ± 0.7 | 51.1 ± 0.7
NC(=O)N[C]F | N=C=O.N=CF | -9.4 ± 0.4 | 23.6 ± 0.4
NCC(CCl)CC(N)=O | CC(CN)CCl.N=C=O | 16.7 ± 0.6 | 87.8 ± 0.6
NCC(CCCO)C(N)=O | N=C=O.NCCCCCO | 23.3 ± 0.7 | 91.3 ± 0.7
NC(=O)/C=C/Cc1ccccc1 | C=CCc1ccccc1.N=C=O | 19.4 ± 0.8 | 79.2 ± 0.8
C=CC/C=C/C(N)=O | C=CCC=C.N=C=O | 18.9 ± 0.6 | 78.7 ± 0.6